Isomers, calculated energies in eV (gas phase, electronic energies; best shapes found; from a machine-learned potential, ±0.02 eV)

isomer,energy
CC[C@@H](C)[Si@@H](C)N,0.00
CCC(C)(N)[SiH2]C,1.25
CCC(C)([NH3+])[SiH-]C,3.49